Easiest reactions found, calculated (gas phase, electronic energies; relative to separate molecules; closed-shell steps only; from a machine-learned potential)

Reactions of C#CC(C)NO.CCC1CS1
→ C#C[C@@H](C)NOC[C@H](S)CC: Ea = 190 ± 3 kJ/mol, reaction energy -55 ± 3 kJ/mol
→ C=C([C@@H](C)NO)[C@@]1(CC)CS1: Ea = 320 ± 9 kJ/mol, reaction energy -158 ± 3 kJ/mol  (addition)